Calculated reaction energies (electronic energies, gas phase; reactants and products apart)

**CC[C@@H](C#COC)[C@@H](N)C=O**
- CCC=C=C(OC)O/C=C/N: energy change 9 ± 1 kcal/mol
- C=O.CC/C(C#COC)=C\N: energy change 23 ± 1 kcal/mol
- CC/C(C#COC)=C/C=O.N: energy change 7 ± 1 kcal/mol

* * *

**O=C1N2SC2C1(Cl)Cl**
- [O-]C1=S2#[N+]C2C1(Cl)Cl: energy change 25 ± 1 kcal/mol
- O=C1[N+]([S-])=CC1(Cl)Cl: energy change 1 ± 1 kcal/mol
- O=C=NSC=C(Cl)Cl: energy change -25 ± 1 kcal/mol
- O=C=NC1SC1(Cl)Cl: energy change -32 ± 1 kcal/mol

* * *

**CSC=C=O.SC1COCN1**
- CS/C=C(\O)N1COCC1S: energy change -16 ± 1 kcal/mol
- CS[C@@H]1COC[C@H](S)NC1=O: energy change -40 ± 1 kcal/mol

* * *

**C/C(O)=C1/CC1N=O**
- C=C1C=NOC1(C)O: energy change -46 ± 1 kcal/mol
- C/C(O)=C1/C/C1=N\O: energy change -4 ± 1 kcal/mol

* * *

**CC1=CC(Cl)(CF)C1**
- C=C(C)/C=C(/Cl)CF: energy change -2 ± 1 kcal/mol
- CC1=C/C(=C\F)C1.Cl: energy change 22 ± 1 kcal/mol
- CC1=CC(CF)=C1.Cl: energy change 55 ± 1 kcal/mol
- C=C(Cl)C/C(C)=C\F: energy change -4 ± 1 kcal/mol

* * *

**C=CC1=C(C)S1.N=C=N/C=N\N**
- C=CC1=[S+]C1(C)C(=N)[N-]/C=N\N: energy change -6 ± 2 kcal/mol
- CC1=C([C@@H]2C[C@H](N=N)NC2=N)S1: energy change -29 ± 1 kcal/mol

* * *

**C/N=C(/C=O)C1=NC1**
- C=N/C(C=O)=C1/CN1: energy change 0 ± 1 kcal/mol
- C/N=C(/C=O)CC#N: energy change -42 ± 1 kcal/mol
- C=N[C]/C(C=O)=N\C: energy change 7 ± 1 kcal/mol
- C=NC(=C=NC)C=O: energy change -13 ± 1 kcal/mol
- CN[C]C1=NC1.[C-]#[O+]: energy change 29 ± 1 kcal/mol
- C=N/C(=C/O)C1=NC1: energy change 0 ± 1 kcal/mol
- CN/C(C=O)=C1C=N/1: energy change 8 ± 1 kcal/mol

* * *

**CC/C=C(/O)NSC=C(C)C**
- CCC(C(=N)O)C(C)(C)C=S: energy change -18 ± 1 kcal/mol
- CC[C@@H]1C(=O)NS[C@H]1C(C)C: energy change -35 ± 1 kcal/mol
- CCCC(=O)NSC=C(C)C: energy change -22 ± 1 kcal/mol
- CCC=C=NSC=C(C)C.O: energy change 21 ± 1 kcal/mol